Isomers by computed energy, kcal/mol (gas phase, no zero-point energy; best shapes found)

| isomer | energy |
|---|---|
| C=COC1=CCCCC1 | 0.0 |
| C=CCC1=CCCCO1 | 0.2 ± 0.4 |
| C=COC1C=CCCC1 | 1.8 ± 0.4 |
| C=CO[C@@H]1C=CC[C@@H]1C | 5.1 ± 0.4 |
| C=CC/C=C/CCC=O | 8.0 ± 0.4 |
| C=CC/C=C\CCC=O | 9.2 ± 0.4 |
| C=CC1C=CCCCO1 | 11.2 ± 0.4 |
| C=CCC/C=C/OC=C | 25.0 ± 0.4 |
| C=CCC(C=C)OC=C | 25.4 ± 0.4 |

| isomer | energy |
|---|---|
| C[C@@H]1OC[C@H](/C=C/CCl)O1 | 0.0 |
| O=CCC(/C=C/CO)CCl | 0.6 ± 0.7 |
| C=COC(/C=C/CCl)CO | 16.8 ± 0.7 |
| C=CO[C@@H]1CO[C@H]1CCCl | 23.0 ± 0.7 |

| isomer | energy |
|---|---|
| CC(=C=O)N(C)O | 0.0 |
| CN(O)C1=C(O)C1 | 39.4 ± 0.5 |
| C=C([C]O)N(C)O | 46.0 ± 0.5 |

| isomer | energy |
|---|---|
| C/C=C/SCC1=NCC1(C)F | 0.0 |
| C[C@H]1C(=S)[C@@]2(C)N1C[C@]2(C)F | 4.2 ± 0.8 |
| C=C1N([C@@H](C)C=S)C[C@]1(C)F | 5.6 ± 0.8 |
| C[C@H]1C(=S)[C@]2(C)N1C[C@]2(C)F | 6.8 ± 0.8 |

| isomer | energy |
|---|---|
| C=CC(=C=S)C(N)F | 0.0 |
| NC(F)C1=CCC1=S | 1.2 ± 0.6 |
| FC1NSC2=C1CC2 | 13.2 ± 0.6 |
| NC(F)C1=CC=C1S | 40.1 ± 0.6 |

| isomer | energy |
|---|---|
| C=CC(Cl)CC=O | 0.0 |
| C=COCC(=C)Cl | 15.9 ± 0.5 |
| C=COC/C=C\Cl | 17.4 ± 0.5 |

| isomer | energy |
|---|---|
| S=C1CCN1 | 0.0 |
| CNC=C=S | 22.8 ± 0.4 |
| C[NH+]=C=C[S-] | 38.9 ± 0.4 |
| CNC1=CS1 | 43.6 ± 0.4 |

| isomer | energy |
|---|---|
| CC(C)OCC(N)=O | 0.0 |
| C[C@@H]1CO[C@H](N)CO1 | 20.4 ± 0.6 |
| C=C(C)OCC(N)O | 22.9 ± 0.6 |
| C=C(N)OCC(C)O | 24.0 ± 0.6 |
| C/C=C/OC(N)CO | 28.6 ± 0.6 |
| CC(CO)OCC=N | 31.8 ± 0.6 |
| CC(CO)O/C=C/N | 34.2 ± 0.6 |
| C=CCOC(N)CO | 34.8 ± 0.6 |

| isomer | energy |
|---|---|
| B[C@@H](C#N)[C@@](C)(N)CC | 0.0 |
| BC(=C=N)C(C)(N)CC | 11.2 ± 0.6 |
| [BH2-]=C(C#N)C(C)([NH3+])CC | 13.3 ± 0.6 |
| C[C@@]1(N)CC[C@]12[BH2-][NH+]=C2 | 13.9 ± 0.6 |

| isomer | energy |
|---|---|
| CC(C)(O)CC#N | 0.0 |
| CC(=N)CC(C)=O | 5.6 ± 0.5 |
| C=C(N)CC(C)=O | 8.3 ± 0.5 |
| C=C(N)CC(=C)O | 19.3 ± 0.5 |
| CC1(O)CC(=N)C1 | 24.1 ± 0.5 |